[1,3] hydrogen shift: 10 computed examples (gas phase, electronic energies; closed-shell steps only)

(barrier, reaction energy; eV)
N#CC(F)F>>N=C=C(F)F  5.63 ± 0.09  1.60 ± 0.02
O=CC1CCSC1=O>>O=C1SCC/C1=C/O  2.77 ± 0.03  -0.08 ± 0.02
C=C(OCC)OC(C)=S>>C=C(S)OC(=C)OCC  2.69 ± 0.03  0.51 ± 0.03
CC1=CCC(=C=O)C1O>>CC1=CCC(C=O)=C1O  2.95 ± 0.02  -0.91 ± 0.02
N=C1CC(N)CSP1>>NC1=PSCC(N)C1  1.96 ± 0.02  -0.11 ± 0.02
C=CN(C)C(=O)CF>>C=C[NH+](C)/C([O-])=C/F  3.25 ± 0.03  2.13 ± 0.02
CB(C)C[C@H](C#N)[C@@H](C)C=O>>CB(C)CC(C#N)/C(C)=C\O  3.19 ± 0.03  0.33 ± 0.03
CONCO/N=C(/C)Cl>>C=C(Cl)NOCNOC  3.06 ± 0.03  0.79 ± 0.03
C=NCCC(=S)NC>>C=NCC/C(S)=N\C  1.75 ± 0.03  0.70 ± 0.02
[BH3-][S+]=C=NCC1CCC1>>BS/C=N/CC1CCC1  0.68 ± 0.03  -0.86 ± 0.03